Calculated reactions, lowest barriers found (gas phase, no zero-point energy; reactants and products apart; closed-shell steps only; ±3 kJ/mol)

reactant: ClC1=NSS1.O=C1C=CSN1
product: Cl.O=C1C=CSN1C1=NSS1
barrier: 212 kJ/mol
reaction energy: -46 kJ/mol


reactant: NN=C=C(O)OCF
product: N[NH+]=C=C([O-])OCF
barrier: 61 kJ/mol
reaction energy: -46 kJ/mol

reactant: NN=C=C(O)OCF
product: N.N#CC(=O)OCF
barrier: 80 kJ/mol
reaction energy: -233 kJ/mol

reactant: NN=C=C(O)OCF
product: N/N=C/C(=O)OCF
barrier: 98 kJ/mol
reaction energy: -200 kJ/mol

reactant: NN=C=C(O)OCF
product: N#CC(N)(O)OCF
barrier: 149 kJ/mol
reaction energy: -248 kJ/mol

reactant: NN=C=C(O)OCF
product: N=N/C=C(\O)OCF
barrier: 161 kJ/mol
reaction energy: -105 kJ/mol

reactant: NN=C=C(O)OCF
product: N=N/C=C(/O)OCF
barrier: 167 kJ/mol
reaction energy: -93 kJ/mol

reactant: NN=C=C(O)OCF
product: NNC#CO.O=CF
barrier: 229 kJ/mol
reaction energy: +63 kJ/mol


reactant: C[C@H](Cl)[C@@](N)(CN)OC=O
product: C[C@H](Cl)[C@](N)(O)CNC=O
barrier: 209 kJ/mol
reaction energy: -34 kJ/mol

reactant: C[C@H](Cl)[C@@](N)(CN)OC=O
product: C=CC(N)(CN)OC=O.Cl
barrier: 262 kJ/mol
reaction energy: +94 kJ/mol

reactant: C[C@H](Cl)[C@@](N)(CN)OC=O
product: C[C@H](Cl)[C@](N)(O)CN.[C-]#[O+]
barrier: 305 kJ/mol
reaction energy: +22 kJ/mol

reactant: C[C@H](Cl)[C@@](N)(CN)OC=O
product: NC[C@@](N)(O)[C@@H](Cl)CC=O
barrier: 399 kJ/mol
reaction energy: +32 kJ/mol


reactant: O=c1ccn(CO)cc1
product: C=O.O=C1C=CN=CC1
barrier: 244 kJ/mol
reaction energy: +146 kJ/mol

reactant: O=c1ccn(CO)cc1
product: C=O.O=c1cc[nH]cc1
barrier: 256 kJ/mol
reaction energy: +73 kJ/mol

reactant: O=c1ccn(CO)cc1
product: OCN1C=C=C(O)C=C1
barrier: 259 kJ/mol
reaction energy: +174 kJ/mol

reactant: O=c1ccn(CO)cc1
product: C=O.Oc1ccncc1
barrier: 265 kJ/mol
reaction energy: +62 kJ/mol